[1,3] hydrogen shift, calculated (gas phase, electronic energies; closed-shell steps only; ±0.6 kcal/mol)

(reaction energy; kcal/mol)
- CCCC(=N)S → CCCC(N)=S: -11
- C=CC(C=C)CBr → C=C/C(=C/C)CBr: -7
- C=C(O)/C=C(/C)CON → CC(=O)/C=C(/C)CON: -7
- C=CC(=O)[SiH](N)CO → C=C/C(O)=[Si](\N)CO: 27
- C=C1C(N)=NC=CC1S → C=C1C(=N)NC=CC1S: 1
- C/N=C/CC(C)(S)S → CN/C=C/C(C)(S)S: 4
- N=CCC#CCN=O → N=CCC#C/C=N/O: -18
- C=C1CSC(C(=O)S)C1 → C=C1CSC(C(O)=S)C1: 4
- C=CC(=O)SNC(C)(C)N → C=CC(=O)S[N-]C(C)(C)[NH3+]: 25
- C/C(N)=C(\C)C(C)C → CC(=N)C(C)C(C)C: -4
- C#CS/N=C(\N)PCCl → C#CSN/C(N)=P/CCl: 1
- C[C@@H](O)O[C@](C)(F)/N=C/O → C[C@@H](O)O[C@](C)(F)NC=O: -8
- CC(=O)NC(C)C → C/C(O)=N\C(C)C: 13
- CC[C@@]1(C)C[C@@]1(N)Cl → CC[C@@]1(C)[CH-][C@@]1([NH3+])Cl: 73
- C=C1CCCC1(C)C(C)=O → C=C(O)C1(C)CCCC1=C: 12
- NC/C=N/CCN → NCC/N=[C-]/C[NH3+]: 67
- C/N=C(/C)CC(=O)F → C=C(CC(=O)F)NC: 1